Calculated reaction path (gas phase, electronic energies; ±0.6 kcal/mol)

CC1=COC(Cl)=CC1(C)O → C#CC.C/C(O)=C\C(=O)Cl (retro-[4+2] cycloaddition)

Reactant (Å):
C 0.820 -0.552 -1.894
C 0.620 0.138 -0.579
C 1.591 0.901 -0.078
O 1.535 1.596 1.104
C 0.366 1.502 1.770
Cl 0.407 2.434 3.208
C -0.688 0.785 1.392
C -0.706 -0.011 0.126
C -1.044 -1.470 0.417
O -1.753 0.560 -0.680
H 1.788 -0.295 -2.321
H 0.778 -1.636 -1.789
H 0.051 -0.255 -2.607
H 2.545 1.051 -0.558
H -1.579 0.796 2.002
H -1.973 -1.523 0.984
H -0.249 -1.939 0.995
H -1.171 -2.032 -0.510
H -2.081 -0.119 -1.274

Transition state (Å), 60.6 kcal/mol above it:
C 0.233 0.238 -2.257
C 0.748 0.277 -0.868
C 1.786 0.458 -0.202
O 1.388 0.445 1.793
C 0.329 1.078 1.955
Cl 0.359 2.513 2.994
C -0.840 0.837 1.263
C -0.846 -0.199 0.303
C -0.407 -1.606 0.617
O -1.938 -0.136 -0.518
H 1.012 0.510 -2.965
H -0.120 -0.763 -2.507
H -0.608 0.919 -2.367
H 2.797 0.643 0.072
H -1.647 1.553 1.266
H -1.227 -2.098 1.145
H 0.475 -1.598 1.247
H -0.188 -2.160 -0.296
H -2.046 -0.980 -0.962

Product (Å), at 23.0 kcal/mol:
C 0.414 0.637 -2.457
C 1.442 0.427 -1.443
C 2.278 0.254 -0.595
O 1.014 0.249 2.470
C 0.168 0.997 2.088
Cl 0.196 2.704 2.659
C -0.949 0.775 1.190
C -1.201 -0.407 0.594
C -0.465 -1.690 0.751
O -2.255 -0.438 -0.253
H 0.791 1.259 -3.267
H 0.094 -0.314 -2.883
H -0.457 1.126 -2.023
H 3.001 0.114 0.171
H -1.591 1.614 0.975
H -1.150 -2.450 1.133
H 0.371 -1.585 1.430
H -0.094 -2.015 -0.222
H -2.346 -1.325 -0.612

Changing bonds at start, saddle and product (Å; atoms numbered as listed): C2-C8 1.51, 2.04, 3.44; C3-O4 1.37, 2.03, 3.31


C=C(C)C(S)CCl → CC1(C)SC1CCl

Reactant (Å):
C 0.318 1.338 -1.419
C -0.033 0.626 -0.345
C -0.611 1.261 0.886
C 0.146 -0.870 -0.357
S -1.465 -1.740 -0.390
C 0.917 -1.337 0.865
Cl 1.283 -3.079 0.791
H 0.738 0.863 -2.295
H 0.190 2.411 -1.443
H -1.532 0.761 1.184
H -0.821 2.312 0.712
H 0.084 1.192 1.726
H 0.703 -1.157 -1.249
H -2.017 -0.924 -1.294
H 1.869 -0.816 0.922
H 0.353 -1.172 1.778

Transition state (Å), 53.0 kcal/mol above it:
C -0.222 1.055 -1.598
C -0.016 0.536 -0.313
C -0.310 1.307 0.921
C 0.247 -0.918 -0.280
S -1.509 -1.390 -0.638
C 0.735 -1.484 1.038
Cl 1.129 -3.209 0.868
H 0.380 0.658 -2.408
H -0.578 2.069 -1.707
H -0.784 0.698 1.685
H -0.933 2.170 0.702
H 0.642 1.676 1.317
H 0.901 -1.235 -1.093
H -1.181 0.132 -1.600
H 1.648 -0.990 1.368
H -0.026 -1.407 1.809

Product (Å), at -6.2 kcal/mol:
C -0.237 1.001 -1.647
C -0.422 0.211 -0.375
C -0.802 1.058 0.815
C 0.443 -0.987 -0.197
S -1.289 -1.391 -0.551
C 0.996 -1.366 1.142
Cl 1.400 -3.105 1.184
H 0.044 0.354 -2.474
H 0.541 1.753 -1.504
H -1.031 0.460 1.691
H -1.684 1.649 0.576
H 0.009 1.748 1.056
H 1.111 -1.209 -1.021
H -1.161 1.515 -1.910
H 1.922 -0.831 1.344
H 0.285 -1.192 1.940

Bond lengths, start to saddle to product (Å; atoms in order): S5-H14 1.34, 1.83, 3.21; C1-H14 3.25, 1.33, 1.09; C2-S5 2.77, 2.46, 1.83


C=C1CC(=C)OCN1 → C=NC(=C)CC(C)=O

Reactant (Å):
C 2.032 -0.802 1.011
C 1.049 -0.037 0.532
C 0.498 -0.144 -0.861
C -0.992 -0.355 -0.790
C -1.673 -1.257 -1.492
O -1.647 0.440 0.117
C -0.814 1.453 0.676
N 0.374 0.936 1.288
H 2.387 -0.692 2.025
H 2.491 -1.550 0.385
H 0.709 0.782 -1.404
H 0.966 -0.959 -1.405
H -1.151 -1.912 -2.173
H -2.741 -1.352 -1.384
H -1.416 1.964 1.420
H -0.548 2.158 -0.112
H 0.260 0.685 2.255

Transition state (Å), 48.3 kcal/mol above it:
C 2.292 0.087 0.546
C 1.016 -0.053 0.205
C 0.457 -0.390 -1.179
C -1.048 -0.217 -1.021
C -1.691 -1.276 -0.368
O -1.482 0.961 -1.058
C -0.557 1.340 1.139
N -0.040 0.147 1.172
H 2.577 0.326 1.559
H 3.068 -0.038 -0.195
H 0.844 0.310 -1.916
H 0.738 -1.406 -1.454
H -1.302 -2.281 -0.476
H -2.738 -1.166 -0.115
H -1.483 1.521 1.667
H -0.029 2.154 0.666
H -0.840 -0.662 0.915

Product (Å), at -0.7 kcal/mol:
C 2.139 0.989 0.124
C 1.070 0.199 0.254
C 0.552 -0.698 -0.831
C -0.905 -0.363 -1.139
C -1.938 -1.356 -0.689
O -1.191 0.671 -1.696
C -0.106 1.146 1.981
N 0.356 0.078 1.467
H 2.498 1.577 0.955
H 2.689 1.021 -0.804
H 1.134 -0.546 -1.738
H 0.640 -1.737 -0.511
H -1.769 -2.311 -1.185
H -2.936 -0.991 -0.912
H -0.629 1.086 2.929
H 0.001 2.118 1.500
H -1.824 -1.527 0.383

Bond lengths, start to saddle to product (Å; atoms in order): O6-C7 1.43, 2.41, 3.86; N8-H17 1.01, 1.17, 2.92; C5-H17 4.64, 1.66, 1.09